Addition, calculated reaction energy and barrier (electronic energies, gas phase; relative to separate molecules; closed-shell steps only)

reaction energy, barrier in kJ/mol
- C=C(C)NCF.ClC1C=CC1 → C/C(C[C@@H]1C[C@@H](Cl)C1)=N\CF: -117 ± 3, 125 ± 3
- C#C/C=C(/C)F.C=C(Cl)C(C)=S → C/C(F)=C/C#CS/C(C)=C(\C)Cl: -104 ± 4, 96 ± 4
- CCC1CNN1.CO/N=C/SN → CC[C@H]1CNN1[C@@H](NOC)SN: -38 ± 4, 176 ± 4
- C/C=N/C(O)Cl.C=C(F)C1=NN1 → C=C(F)C1=NN1[C@H](C)N[C@H](O)Cl: -74 ± 4, 67 ± 4
- C1=C2NOC2=CC1.CC(Cl)N=S → C/C(Cl)=N/SC12CCC=C1ON2: -225 ± 4, 74 ± 4
- C#C/C(Br)=C\O.O/C=C\Cl → O=CC(Cl)/C=C/C(Br)=C\O: -177 ± 3, 134 ± 3
- C=CCC(Cl)Cl.O=CCP1SS1 → ClC(Cl)CCCO/C=C\P1SS1: -46 ± 4, 155 ± 4
- O=CC1SC1=O.OC(S)C#CS → O=C1S[C@H]1[C@@H](O)C(S)=C=C(O)S: -89 ± 4, 120 ± 4
- C#CCCCS.O=COC1CN1 → C=C(CCCS)C1(OC=O)CN1: -158 ± 4, 339 ± 9
- C=C1NNC1O.CNC(=N)OO → CNC(=N)OO[C@]1(C)NN[C@H]1O: -90 ± 4, 123 ± 4
- C/N=C(/N)S.NOC1C=C1N → CN[C@](N)(S)[C@H]1C(N)=C1ON: -15 ± 3, 172 ± 3
- C=NCN(C)C.O=CC(=O)S → CN(C)/C=N/CC(O)C(=O)S: -143 ± 3, 130 ± 3
- C/C=N/C(O)Cl.C=C(F)C1=NN1 → C/C=N/[C@H](Cl)O[C@@](C)(F)C1=NN1: -87 ± 4, 224 ± 4
- NCSC(=O)F.OCC(O)CO → NCSC(O)(F)C(O)(CO)CO: -5 ± 4, 388 ± 4
- C=CCC(Cl)Cl.O=CCP1SS1 → OC(C/C=C\C(Cl)Cl)CP1SS1: -61 ± 4, 140 ± 4